Calculated reactions, lowest barriers found (gas phase, electronic energies; reactants and products apart)

**C=C(O)C1PS1.CC1(C)C=C1Br**

| product | barrier (kcal/mol) | reaction energy (kcal/mol) | kind |
|---|---|---|---|
| CC1(C)[C@H](Br)[C@H]1CC(=O)[C@H]1PS1 | 16.8 ± 0.8 | -59.8 ± 0.8 | addition |
| C=C(O[C@]1(Br)CC1(C)C)[C@@H]1PS1 | 46.7 ± 0.8 | -39.8 ± 0.8 | addition |

---

**CC(=C=N)C1(C#N)CCN1**

| product | barrier (kcal/mol) | reaction energy (kcal/mol) | kind |
|---|---|---|---|
| C/C(C#N)=C1/CCN1.[C-]#[NH+] | 39.9 ± 0.7 | 8.5 ± 0.7 |  |
| C=C(C#N)C(C)=C=N.C=N | 64.9 ± 2.1 | 10.6 ± 0.7 | retro-[2+2] cycloaddition |
| C[C@]1([C@]2(C#N)CCN2)C=N1 | 65.6 ± 0.7 | 14.4 ± 0.7 |  |

---

**C=CO[C@H](C)[C@H](O)SC**

| product | barrier (kcal/mol) | reaction energy (kcal/mol) | kind |
|---|---|---|---|
| C/C=C(/O)SC.CC=O | 51.0 ± 0.6 | 5.6 ± 0.6 | loss of acetaldehyde |
| C=COC(C)C=O.CS | 53.6 ± 0.6 | 15.8 ± 0.6 | loss of methanethiol |

---

**CCC(C)N1OCC1=N**

| product | barrier (kcal/mol) | reaction energy (kcal/mol) | kind |
|---|---|---|---|
| C=O.CCC(C)N=C=N | 41.9 ± 2.1 | -24.6 ± 0.6 | retro-[2+2] cycloaddition |
| C/C=C/C.NC1=NOC1 | 55.3 ± 0.6 | 18.7 ± 0.6 |  |
| CC/C(C)=N/OCC=N | 75.6 ± 0.6 | -10.8 ± 0.6 |  |
| CCC(C)N1OC=C1N | 90.2 ± 0.6 | 13.0 ± 0.6 | [1,3] hydrogen shift |

---

**C=C(C)NC(C)S**

| product | barrier (kcal/mol) | reaction energy (kcal/mol) | kind |
|---|---|---|---|
| CC(C)=[NH+]C(C)[S-] | 23.8 ± 0.5 | 17.1 ± 0.5 | [1,5] hydrogen shift |
| C=C(C)[NH2+]C(C)[S-] | 36.8 ± 0.5 | 27.6 ± 0.5 | [1,3] hydrogen shift |
| C=C(C)/N=C\C.S | 44.5 ± 0.5 | 20.5 ± 0.5 | loss of hydrogen sulfide |
| C=C(C)/N=C/C.S | 45.3 ± 0.5 | 18.1 ± 0.5 | loss of hydrogen sulfide |
| C=CNC(=C)C.S | 49.3 ± 0.5 | 21.2 ± 0.5 | loss of hydrogen sulfide |
| CC(C)=NC(C)S | 63.1 ± 0.5 | -1.7 ± 0.5 | [1,3] hydrogen shift |

---

**CCOCC1=CCC1O**

| product | barrier (kcal/mol) | reaction energy (kcal/mol) | kind |
|---|---|---|---|
| C=C/C(=C/O)COCC | 25.2 ± 0.4 | -15.5 ± 0.4 | ring opening |
| CCOC[C@]12CC[C@H]1O2 | 76.2 ± 0.4 | 9.6 ± 0.4 |  |
| C/C=C(\C=O)COCC | 76.6 ± 0.4 | -19.9 ± 0.4 |  |
| CCOCC1=CC=C1.O | 85.6 ± 0.4 | 49.0 ± 0.4 | loss of water |

---

**O=C1OCC2ON12**

| product | barrier (kcal/mol) | reaction energy (kcal/mol) | kind |
|---|---|---|---|
| O=C1COC(=O)N1 | 36.9 ± 2.1 | -79.0 ± 0.5 |  |

---

**C=C(O)C(O)(S)N=C=N**

| product | barrier (kcal/mol) | reaction energy (kcal/mol) | kind |
|---|---|---|---|
| C=C(O)C(O)=S.N#CN | 29.5 ± 0.6 | -6.5 ± 0.7 |  |
| C=C(O)C(=O)N=C=N.S | 32.7 ± 0.6 | -1.4 ± 0.6 | loss of hydrogen sulfide |
| C=C(O)C(=O)S.N#CN | 33.7 ± 0.6 | -7.8 ± 0.6 |  |
| C=C(O)/C(O)=N/C#N.S | 38.2 ± 0.7 | -2.6 ± 0.6 | loss of hydrogen sulfide |
| C=C(O)C(O)=S.N=C=N | 38.7 ± 0.6 | -3.1 ± 0.6 |  |
| C=C(O)C(=O)S.N=C=N | 46.2 ± 0.6 | -4.3 ± 0.6 |  |
| C=C1OC(=N)NC1(O)S | 49.8 ± 0.6 | -18.6 ± 0.6 |  |